Computed activation energies (gas phase, electronic energies; relative to separate molecules; ±0.03 eV)

O=[C:3](C1=[C:4](Cl)C1)[S:2]C#[CH:1]>>O=[C:3]=C1C[C:4]1(Cl)[CH:1]=C=[S:2]
broken S2–C3; formed C1–C4
Ea = 1.10 eV

C#C[S:1][C:2](=O)C1=C(Cl)[CH2:3]1>>C#C[SH:1].O=[C:2]=C1C(Cl)=[CH:3]1
broken S1–C2, C3–H4; formed S1–H4
Ea = 2.67 eV

C#CSC(C1=C(Cl)[CH2:2]1)=[O:1]>>C#CS/C(=C1C(Cl)=[CH:2]\1)[OH:1]
broken C2–H3; formed O1–H3
Ea = 2.77 eV

C/[CH:3]=[CH:4]/C(=O)O.C1CC1C(=[CH2:1])[CH3:2]>>C[CH:3]([CH2:1]C(C1CC1)=[CH2:2])[CH2:4]C(=O)O
broken C2–H5; formed C1–C3, H5–C4
Ea = 1.42 eV

C/[CH:3]=[CH:4]/C(=O)O.C1CC1C(=[CH2:1])[CH3:2]>>C[CH2:3][CH:4](C(=O)O)[CH2:1]C(C1CC1)=[CH2:2]
broken C2–H5; formed C1–C4, H5–C3
Ea = 1.50 eV

COC(CN)[NH:1]C(O)=[O:2]>>COC(CN)[N:1]=C(O)[OH:2]
broken N1–H3; formed O2–H3
Ea = 2.15 eV

C[O:1][CH:2](CN)[NH:3]C(=O)O>>C[OH:1].NC/[CH:2]=[N:3]/C(=O)O
broken O1–C2, N3–H4; formed O1–H4
Ea = 2.35 eV

C[O:1][CH:2](CN)[NH:3]C(=O)O>>C[OH:1].NC/[CH:2]=[N:3]\C(=O)O
broken O1–C2, N3–H4; formed O1–H4
Ea = 2.43 eV

COC(CN)[NH:1][C:2](=O)[OH:3]>>COC(CN)[N:1]=[C:2]=O.[OH2:3]
broken N1–H4, C2–O3; formed O3–H4
Ea = 2.61 eV

CO[CH:1](C[NH2:2])NC(=O)O>>CO[C-:1](C[NH3+:2])NC(=O)O
broken C1–H3; formed N2–H3
Ea = 2.92 eV

NC[CH:3]([O:2][CH3:1])[NH:4]C(O)=[O:5]>>NC[CH:3]=[O:2].OC(=[NH:4])[O:5][CH3:1]
broken C1–O2, C3–N4; formed C1–O5
Ea = 3.78 eV

C#CC(/C(O)=N\C#[CH:1])=[CH2:2]>>C#CC1=C(O)N=C=[CH:1][CH2:2]1
formed C1–C2
Ea = 1.41 eV

O=N[C@:1]12C[C@@:2]1(O)NC2=O>>O=N[C:1]1=C([O-])[NH+]=[C:2](O)C1
broken C1–C2
Ea = 0.21 eV

CN(C)C(C=[CH2:1])=[C:2]=O>>CN(C)C1=C[CH2:1][C:2]1=O
formed C1–C2
Ea = 0.99 eV

C=CC(N(C)[CH3:2])=[C:1]=O>>C=C/C([N+](C)=[CH2:2])=[CH:1]\[O-]
broken C2–H3; formed C1–H3
Ea = 1.42 eV

C=C[C:1](=C=[O:2])[N:3](C)[CH3:4]>>C=C[C:1]#C[OH:2].C[N:3]=[CH2:4]
broken C1–N3, C4–H5; formed O2–H5
Ea = 2.86 eV

CN(C)[C:3](=C=[O:4])[CH:2]=[CH2:1]>>CN(C)[C:3]#C[OH:4].[CH:1]#[CH:2]
broken C1–H5, C2–C3; formed O4–H5
Ea = 3.65 eV